Easiest reactions found, calculated (electronic energies, gas phase; products apart; closed-shell steps only)

From O=C1N=C(F)NCS1
- C=S.N=C(F)N=C=O: barrier 41.6 ± 0.6 kcal/mol   reaction energy 32.2 ± 0.6 kcal/mol  (retro-[4+2] cycloaddition)
- O=C/N=C(/F)NC=S: barrier 53.9 ± 0.6 kcal/mol   reaction energy 15.4 ± 0.6 kcal/mol
- O=C=N/C(F)=N\CS: barrier 54.1 ± 0.6 kcal/mol   reaction energy 11.7 ± 0.6 kcal/mol
- C=N/C(F)=N\C(O)=S: barrier 60.7 ± 0.6 kcal/mol   reaction energy 25.4 ± 0.6 kcal/mol
- F.O=C1N=C=NCS1: barrier 65.3 ± 0.6 kcal/mol   reaction energy 43.1 ± 0.6 kcal/mol  (loss of hydrogen fluoride)

From C=C=NOC(C)(N)C(C)C
- C=C=NO.CC(=N)C(C)C: barrier 45.1 ± 0.7 kcal/mol   reaction energy 18.1 ± 0.7 kcal/mol
- C=CN=O.CC(=N)C(C)C: barrier 47.9 ± 0.8 kcal/mol   reaction energy 16.8 ± 0.7 kcal/mol
- C=C(N)C(C)C.C=CN=O: barrier 52.7 ± 0.7 kcal/mol   reaction energy 20.8 ± 0.7 kcal/mol
- C=C=NOC(=C)C(C)C.N: barrier 77.5 ± 0.7 kcal/mol   reaction energy 22.5 ± 0.7 kcal/mol  (loss of ammonia)

From CC1(F)OCP1N
- C=C1OCP1N.F: barrier 52.1 ± 0.5 kcal/mol   reaction energy 20.8 ± 0.5 kcal/mol  (loss of hydrogen fluoride)
- C=PN.CC(=O)F: barrier 57.5 ± 2.1 kcal/mol   reaction energy -2.8 ± 0.5 kcal/mol  (retro-[2+2] cycloaddition)
- C/C(F)=P\N.C=O: barrier 63.1 ± 0.5 kcal/mol   reaction energy 30.7 ± 0.5 kcal/mol  (retro-[2+2] cycloaddition)
- C/C(F)=P/N.C=O: barrier 68.0 ± 0.5 kcal/mol   reaction energy 25.6 ± 0.5 kcal/mol  (retro-[2+2] cycloaddition)
- COC(C)(F)P=N: barrier 82.8 ± 0.5 kcal/mol   reaction energy 15.7 ± 0.5 kcal/mol

From CC1OCOC2=C(OO2)O1
- CC1OCOC(=O)C(=O)O1: barrier 8.0 ± 2.2 kcal/mol   reaction energy -117.9 ± 0.5 kcal/mol  (ring opening)
- C[C@H]1OC[C@]2(OOC2=O)O1: barrier 45.2 ± 0.5 kcal/mol   reaction energy -50.4 ± 0.5 kcal/mol  ([1,3] shift of a group)